Calculated reaction energies (gas phase, electronic energies; ±0.8 kcal/mol)

Start: C=NC(Cl)C(=C)/C(N)=C(/C)N
1. C=NC(Cl)/C(C)=C(\N)C(C)=N; ΔE -5 kcal/mol  ([1,5] hydrogen shift)
2. C=C1C(=N)[C@@](C)(N)CN[C@H]1Cl; ΔE -24 kcal/mol